Lowest calculated barriers found (electronic energies, gas phase; reactants and products apart; closed-shell steps only)

Reactions of C=Cc1ccc(C(F)(F)F)o1
1. FC(F)(F)C1=CC2CC=C2O1; Ea = 62.4 ± 0.8 kcal/mol, ΔE = 46.0 ± 0.8 kcal/mol  (ring closure (ring of 4))
2. FC(F)(F)C12C=CC(=CC1)O2; Ea = 85.4 ± 0.8 kcal/mol, ΔE = 72.8 ± 0.8 kcal/mol  (ring closure (ring of 5))
3. C=CC1(F)C=CC(=C(F)F)O1; Ea = 85.9 ± 0.8 kcal/mol, ΔE = 31.9 ± 0.8 kcal/mol  ([1,5] shift of a group)
4. C=CC=C=CC(=O)C(F)(F)F; Ea = 93.0 ± 0.8 kcal/mol, ΔE = 31.9 ± 0.8 kcal/mol
5. C=CC(=O)C=C=CC(F)(F)F; Ea = 97.5 ± 0.8 kcal/mol, ΔE = 28.6 ± 0.8 kcal/mol


Reactions of CC(=O)OCS(C)(=O)=O.O
1. CC(O)(O)OCS(C)(=O)=O; Ea = 36.2 ± 0.7 kcal/mol, ΔE = -1.7 ± 0.7 kcal/mol  (addition)
2. CC(=O)O.CS(=O)(=O)CO; Ea = 43.8 ± 0.7 kcal/mol, ΔE = -1.3 ± 0.7 kcal/mol
3. CC(=O)OCS(C)(=O)(O)O; Ea = 43.9 ± 0.7 kcal/mol, ΔE = 39.4 ± 0.7 kcal/mol  (addition)
4. COC(C)=O.CS(=O)(=O)O; Ea = 96.0 ± 0.8 kcal/mol, ΔE = -4.8 ± 0.7 kcal/mol


Reactions of COC(=O)CC1CC1
1. C=C(C)CC(=O)OC; Ea = 69.9 ± 2.0 kcal/mol, ΔE = -8.4 ± 0.3 kcal/mol
2. CO/C(O)=C\C1CC1; Ea = 74.0 ± 0.3 kcal/mol, ΔE = 28.7 ± 0.3 kcal/mol  ([1,3] hydrogen shift)
3. CO.O=C=CC1CC1; Ea = 76.2 ± 0.3 kcal/mol, ΔE = 41.5 ± 0.3 kcal/mol  (loss of methanol)
4. CC/C=C/C(=O)OC; Ea = 76.7 ± 2.0 kcal/mol, ΔE = -9.5 ± 0.3 kcal/mol
5. CC/C=C\C(=O)OC; Ea = 79.3 ± 2.0 kcal/mol, ΔE = -7.6 ± 0.3 kcal/mol
6. C=O.O=CCC1CC1; Ea = 80.3 ± 0.3 kcal/mol, ΔE = 35.9 ± 0.3 kcal/mol  (loss of formaldehyde)
7. COCC(=O)C1CC1; Ea = 128.7 ± 0.4 kcal/mol, ΔE = 19.4 ± 0.3 kcal/mol


Reactions of O=C(O)CCC(=O)OCBr
1. C=O.O=C(O)CCC(=O)Br; Ea = 42.8 ± 0.7 kcal/mol, ΔE = 23.5 ± 0.7 kcal/mol  (loss of formaldehyde)
2. OC1(O)CC=C(OCBr)O1; Ea = 55.4 ± 0.7 kcal/mol, ΔE = 35.1 ± 0.7 kcal/mol
3. OC1=CCC(O)(OCBr)O1; Ea = 58.0 ± 0.7 kcal/mol, ΔE = 33.7 ± 0.7 kcal/mol
4. O=C(O)C/C=C(\O)OCBr; Ea = 60.5 ± 0.7 kcal/mol, ΔE = 22.3 ± 0.7 kcal/mol
5. CCC(=O)OCBr.O=C=O; Ea = 76.8 ± 0.7 kcal/mol, ΔE = -5.4 ± 0.7 kcal/mol  (loss of carbon dioxide)
6. O=C(CC=C(O)O)OCBr; Ea = 77.4 ± 0.7 kcal/mol, ΔE = 26.1 ± 0.7 kcal/mol  ([1,3] hydrogen shift)


Reactions of CC(C)=C(/C=C\N)CCl
1. CC(C)/C(=C\C=N)CCl; Ea = 32.2 ± 0.6 kcal/mol, ΔE = 2.4 ± 0.6 kcal/mol  ([1,5] hydrogen shift)


Reactions of C=CC1(C)OCN=C1C
1. C[C@@H]1[C@]2(C)N=CO[C@]12C; Ea = 44.8 ± 0.6 kcal/mol, ΔE = 0.7 ± 0.6 kcal/mol
2. C=C.Cc1ncoc1C; Ea = 58.7 ± 0.6 kcal/mol, ΔE = 5.3 ± 0.6 kcal/mol  (loss of ethylene)
3. C=CC(C)(N=C)C(C)=O; Ea = 67.3 ± 0.6 kcal/mol, ΔE = 10.7 ± 0.7 kcal/mol
4. C=CC(=C)/C(C)=N\CO; Ea = 68.1 ± 0.6 kcal/mol, ΔE = 15.7 ± 0.6 kcal/mol
5. CC12CCCC1=NCO2; Ea = 72.1 ± 2.1 kcal/mol, ΔE = -9.4 ± 0.6 kcal/mol
6. C=CC1(C)OCNC1=C; Ea = 76.2 ± 0.6 kcal/mol, ΔE = 11.5 ± 0.6 kcal/mol  ([1,3] hydrogen shift)
7. C=CC1(C)OC=[NH+][C-]1C; Ea = 76.6 ± 0.7 kcal/mol, ΔE = 45.8 ± 0.7 kcal/mol  ([1,2] hydrogen shift)